Calculated reaction path (gas phase, electronic energies; machine-learned potential, ±0.5 kcal/mol)

CC1=CCC1C → C=C/C(C)=C/C (ring opening)

Reactant (Å):
C 1.182 1.648 0.531
C 0.038 0.710 0.400
C -1.298 0.823 0.436
C -1.548 -0.650 0.192
C 0.010 -0.787 0.145
C 0.598 -1.260 -1.170
H 1.785 1.653 -0.379
H 0.840 2.663 0.721
H 1.839 1.346 1.349
H -1.965 1.661 0.590
H -2.035 -1.193 1.001
H -2.038 -0.896 -0.750
H 0.405 -1.377 0.976
H 0.408 -2.322 -1.326
H 0.158 -0.708 -2.001
H 1.678 -1.105 -1.198

Transition state (Å), 35.2 kcal/mol above it:
C 0.979 1.683 0.063
C -0.031 0.619 0.351
C -1.351 0.729 0.710
C -1.965 -0.478 0.264
C 0.168 -0.788 0.169
C 1.083 -1.358 -0.876
H 1.214 1.712 -1.004
H 0.593 2.662 0.340
H 1.914 1.512 0.597
H -1.832 1.517 1.276
H -2.770 -0.965 0.809
H -1.935 -0.707 -0.790
H -0.006 -1.411 1.033
H 0.913 -2.425 -1.011
H 0.957 -0.863 -1.839
H 2.127 -1.231 -0.575

Product (Å), at -5.9 kcal/mol:
C 0.501 1.582 -0.555
C -0.109 0.348 0.048
C -1.493 0.518 0.527
C -2.466 -0.388 0.410
C 0.517 -0.831 0.186
C 1.898 -1.189 -0.259
H -0.099 1.932 -1.395
H 0.516 2.387 0.181
H 1.518 1.425 -0.901
H -1.724 1.477 0.981
H -3.457 -0.197 0.797
H -2.295 -1.335 -0.083
H -0.031 -1.618 0.693
H 1.875 -2.089 -0.875
H 2.375 -0.401 -0.835
H 2.533 -1.413 0.599

Changing bonds at start, saddle and product (Å; atoms numbered as listed): C4–C5 1.56, 2.16, 3.02


N=C(S)/N=C/C=O → NC(=S)/N=C/C=O ([1,3] hydrogen shift)

Reactant (Å):
N -1.322 -1.622 1.166
C -1.130 -0.708 0.310
S -2.431 0.323 -0.286
N 0.126 -0.446 -0.288
C 0.615 0.726 -0.181
C 1.953 0.980 -0.780
O 2.502 2.050 -0.685
H -0.449 -2.118 1.337
H -3.361 -0.274 0.469
H 0.124 1.558 0.325
H 2.397 0.122 -1.308

Transition state (Å), 28.1 kcal/mol above it:
N -1.566 -1.404 0.996
C -1.210 -0.507 0.124
S -2.605 0.366 -0.367
N 0.089 -0.350 -0.344
C 0.653 0.785 -0.207
C 2.044 0.932 -0.715
O 2.659 1.963 -0.600
H -0.878 -2.047 1.374
H -2.800 -0.833 0.757
H 0.181 1.651 0.256
H 2.459 0.035 -1.198

Product (Å), at -13.7 kcal/mol:
N -1.574 -1.422 0.892
C -1.338 -0.342 0.136
S -2.483 0.722 -0.368
N 0.041 -0.277 -0.199
C 0.573 0.876 -0.295
C 2.013 0.944 -0.659
O 2.609 1.992 -0.721
H -0.826 -2.063 1.088
H -2.510 -1.617 1.192
H 0.031 1.807 -0.129
H 2.491 -0.027 -0.860

Changing bonds at start, saddle and product (Å; atoms numbered as listed): S3–H9 1.34, 1.65, 2.81; N1–H9 2.54, 1.38, 1.00


SCC1CCC1 → C=C.C=CCS (retro-[2+2] cycloaddition)

Reactant (Å):
S 2.074 2.090 0.035
C 0.596 1.349 0.788
C -0.145 0.416 -0.138
C -1.267 -0.463 0.464
C -0.800 -1.607 -0.462
C 0.556 -0.878 -0.605
H 1.431 2.758 -0.929
H 0.977 0.796 1.647
H -0.052 2.139 1.165
H -0.524 0.968 -1.000
H -2.294 -0.114 0.376
H -1.058 -0.690 1.510
H -0.793 -2.615 -0.057
H -1.350 -1.605 -1.400
H 1.040 -0.873 -1.577
H 1.271 -1.215 0.146

Transition state (Å), 69.0 kcal/mol above it:
S 1.828 2.413 -0.520
C 0.608 1.414 0.379
C 0.242 0.099 -0.293
C -1.067 -0.518 0.646
C -1.863 -1.515 -0.009
C 1.324 -0.839 -0.360
H 1.074 2.630 -1.602
H 1.072 1.217 1.347
H -0.274 2.025 0.558
H -0.233 0.278 -1.256
H -1.634 0.392 0.834
H -0.592 -0.855 1.561
H -1.590 -2.559 0.023
H -2.632 -1.227 -0.710
H 2.135 -0.785 0.353
H 1.265 -1.716 -0.986

Product (Å), at 22.1 kcal/mol:
S 1.680 2.408 -1.031
C 1.179 1.071 0.103
C 1.163 -0.268 -0.551
C -2.104 -0.166 1.149
C -2.559 -0.642 -0.008
C 1.932 -1.288 -0.178
H 0.591 2.360 -1.805
H 1.908 1.096 0.912
H 0.204 1.323 0.515
H 0.476 -0.385 -1.382
H -2.570 0.682 1.631
H -1.253 -0.613 1.642
H -2.092 -1.491 -0.487
H -3.410 -0.200 -0.505
H 2.628 -1.193 0.645
H 1.890 -2.240 -0.687

Changing bonds at start, saddle and product (Å; atoms numbered as listed): C3–C4 1.55, 1.73, 3.68; C5–C6 1.55, 3.28, 4.54